Computed reactions and their energies (gas phase, no zero-point energy; reactants and products apart; closed-shell steps only)

From BC1(CN[SiH3])C=C1C
1. BC1=C(C)C1.C=N[SiH3]; reaction energy 20.6 ± 0.6 kcal/mol
From Br.Nc1ccc(/C=C\C=O)cc1
1. Nc1ccc(/C=C\C(O)Br)cc1; reaction energy -10.5 ± 0.8 kcal/mol
2. Nc1ccc(C(Br)CC=O)cc1; reaction energy -17.0 ± 0.8 kcal/mol
From C#[N+][O-].O=C/C=C/B(O)O
1. O=C[C@@H]1ON=C[C@H]1B(O)O; reaction energy -41.7 ± 0.7 kcal/mol
2. OB(O)/C=C/C1OC=NO1; reaction energy -32.6 ± 0.7 kcal/mol
3. O=C/C=C/B(O)O/N=C\O; reaction energy -33.8 ± 0.7 kcal/mol
4. O=C(/C=N\O)/C=C/B(O)O; reaction energy -35.0 ± 0.7 kcal/mol
From C=CC=C.CSCN
1. C=CCCNCSC; reaction energy -13.4 ± 0.6 kcal/mol
2. C=CCCCSCN; reaction energy -18.8 ± 0.6 kcal/mol
From CP(C)C.CSCN
1. C.CSCNP(C)C; reaction energy -6.4 ± 0.6 kcal/mol
2. CCP(C)C.NCS; reaction energy 0.2 ± 0.6 kcal/mol
3. C.CP(C)CSCN; reaction energy -2.8 ± 0.6 kcal/mol
From CC1(N)OCSC1=O
1. C=O.CC(=[NH2+])C([O-])=S; reaction energy 39.0 ± 0.6 kcal/mol
2. CC(=N)C(=O)SCO; reaction energy 9.0 ± 0.6 kcal/mol
3. CC(N)(C=O)OC=S; reaction energy 17.4 ± 0.6 kcal/mol
4. C=C1OCSC1=O.N; reaction energy 20.7 ± 0.6 kcal/mol
From BO.COc1ccc(CN)cc1
1. COC1=CCC(CN)=CC1BO; reaction energy -2.1 ± 0.9 kcal/mol
2. CO[C@H]1C=C[C@@](BO)(CN)C=C1; reaction energy 6.1 ± 0.8 kcal/mol
From C=CO.O=C/C=C/C1CO1
1. O[C@@H]1C[C@H]([C@H]2CO2)C=CO1; reaction energy -30.8 ± 0.4 kcal/mol
From C=P(C)(C)C.NCCN
1. CNCCN.CP(C)C; reaction energy -20.2 ± 0.6 kcal/mol
2. CP(C)(C)(N)CCCN; reaction energy -11.5 ± 0.6 kcal/mol
3. C=P(C)(C)CNCCN.[H][H]; reaction energy 21.2 ± 0.7 kcal/mol
From CC(=O)/C=C/C=O.P
1. C/C(O)=C/C(P)C=O; reaction energy -13.9 ± 0.6 kcal/mol
2. CC(=O)C(P)CC=O; reaction energy -24.1 ± 0.6 kcal/mol
3. CC(=O)C/C=C\OP; reaction energy -17.9 ± 0.6 kcal/mol
4. CC(=O)/C=C/COP; reaction energy -16.1 ± 0.6 kcal/mol
From NCB(O)O.P
1. CN.OB(O)P; reaction energy 3.7 ± 0.4 kcal/mol
2. OB(O)CNP.[H][H]; reaction energy 9.0 ± 0.4 kcal/mol
3. NCB(O)OP.[H][H]; reaction energy 11.6 ± 0.4 kcal/mol
From C=C[SiH](C)CSC
1. C=CC[SiH](C)SC; reaction energy -17.8 ± 0.5 kcal/mol
2. C=C[SiH](CC)SC; reaction energy -14.1 ± 0.5 kcal/mol
3. C=C[SiH](C)C.C=S; reaction energy 24.2 ± 0.5 kcal/mol
4. C[SiH]1CCCSC1; reaction energy -21.0 ± 0.5 kcal/mol
5. C=C.C=[SiH]CSC; reaction energy 55.1 ± 0.5 kcal/mol